Retro-[4+2] cycloaddition: 12 computed examples (gas phase, no zero-point energy; products apart; closed-shell steps only; ±0.03 eV)

(barrier, reaction energy; eV)
CC1CCC(F)=C(F)O1 → C=C(F)C(=O)F.C=CC: 1.83, +0.62
CC1=C=NCP(C)C1O → C/P=C/O.C=NC#CC: 1.57, +1.29
CO[C@@]1(F)C[C@@H](O)SC(Br)=N1 → C=CO.CO/C(F)=N\C(=S)Br: 2.53, +1.84
CC1=CC2ON1CS2 → C=S.Cc1ccon1: 0.71, -0.02
C=C(S)C1=C=C(C=O)OCO1 → C=C(S)C#CC(=O)C=O.C=O: 1.13, 0.00
CC1=NC(=O)OCC1F → C/C(=C\F)N=C=O.C=O: 2.10, +1.29
CC1CCC=CN1 → C=CC.C=CC=N: 2.66, +1.66
CC1OC=C2CP2O1 → CC=O.O=CC1=PC1: 1.12, +0.84
O=NS[C@@H]1C[C@H]2C=C(OC2)O1 → C=CSN=O.O=C1C=CCO1: 0.47, -2.25
FC1=CONCO1 → C=N.O=CC(=O)F: 0.87, -1.39
CC1=C=NCN(S)O1 → C=NS.CC(=O)C#N: 0.14, -2.83
CN1C=CCC=C1Br → C#CBr.C=C/C=N/C: 3.72, +2.58